Calculated start, saddle point and product (electronic energies, gas phase; ±0.6 kcal/mol)

O=C(F)OON1NS1 → [NH+]#S(=N/[O-])/OC(=O)F

Reactant (Å):
O 0.0 -0.5 2.0
C 0.8 0.1 1.3
F 2.1 -0.1 1.5
O 0.7 1.0 0.3
O -0.7 1.2 0.1
N -1.2 0.4 -1.0
N -0.6 -0.9 -1.0
S -0.1 0.2 -2.3
H -1.3 -1.5 -1.3

Transition state (Å), 20.6 kcal/mol above it:
O 0.9 -0.6 1.7
C 1.3 0.3 1.1
F 2.6 0.6 1.1
O 0.8 1.3 0.3
O -0.8 1.0 0.4
N -1.3 0.6 -0.8
N -1.3 -1.4 -0.9
S -0.3 -0.4 -1.8
H -2.2 -1.6 -1.5

Product (Å), at -61.4 kcal/mol:
O 0.8 -0.5 0.2
C 1.5 0.6 0.0
F 2.6 0.5 0.8
O 1.3 1.6 -0.6
O -1.0 1.2 1.3
N -1.6 0.9 0.4
N -1.6 -1.5 -0.4
S -0.7 -0.5 -0.9
H -1.6 -2.4 -1.0

Changing bonds at start, saddle and product (Å; atoms numbered as listed): O4–O5 1.46, 1.61, 3.00; N6–N7 1.43, 1.99, 2.55; O1–S8 4.40, 3.69, 1.81